Computed reactions and their energies (gas phase, electronic energies; products apart; closed-shell steps only)

reaction, reaction energy (kcal/mol)
C=CC(CC)C(=C)C(C)=O >> C=C1OCCC(CC)C1=C  2.9 ± 0.4
C=CC(CC)C(=C)C(C)=O >> C=C[C@H](CC)[C@@]1(C)CC1=O  25.1 ± 0.4
C=N[C]C1=C(CO)C1 >> C=NC1OCC2=C1C2  -10.8 ± 0.6
C=N[C]C1=C(CO)C1 >> [C-]#[N+]CCC#CCO  -44.9 ± 0.6
C=N[C]C1=C(CO)C1 >> OCC1=C=C1.[C-]#[N+]C  17.6 ± 0.6
C=N[C]C1=C(CO)C1 >> C=[N+]=C=C1CC1C[O-]  35.5 ± 2.1
C=N[C]C1=C(CO)C1 >> C=N[C]C1C/C1=C/O  -16.2 ± 0.6
C=N[C]C1=C(CO)C1 >> C=N[C][C@H]1C[C@@]12CO2  -2.9 ± 0.6
C=N[C]C1=C(CO)C1 >> C=NC#C/C(C)=C\O  -50.5 ± 0.6
C/C=N/C(C)(F)CNN >> C/C=N/C(C)(F)C=N.N  -10.2 ± 0.6
C/C=N/C(C)(F)CNN >> C=CNC(C)(F)CNN  5.4 ± 0.6
C/C=N/C(C)(F)CNN >> C/C=N/C(C)(F)[CH-][NH2+]N  50.0 ± 0.6
C=C(C=C=O)NC >> CNC1=CC(=O)C1  -6.6 ± 0.5
C=C(C=C=O)NC >> C/N=C(/C)C=C=O  -6.4 ± 0.5
C=C(C=C=O)NC >> CC1=CC(=O)N1C  -0.5 ± 0.5
C=C(C=C=O)NC >> C=C1C=C(O)N1C  20.2 ± 0.5
C=C(C=C=O)NC >> C=C1CC(=O)N1C  -15.5 ± 0.5